Calculated reactions and barriers (electronic energies, gas phase; products apart; closed-shell steps only; ±3 kJ/mol)

C=C(OC)C(N)[O:1][NH:2][CH3:3]>>C=C(OC)C(N)[OH:1].[NH:2]=[CH2:3]
broken O1–N2, C3–H4; formed O1–H4
barrier 250 kJ/mol, ΔE = -76 kJ/mol

C=C(OC)[CH:1]([NH2:2])[O:3]NC>>C=C(OC)[CH:1]=[NH:2].CN[OH:3]
broken C1–O3, N2–H4; formed O3–H4
barrier 264 kJ/mol, ΔE = +72 kJ/mol

CN(CC(C)(C)[CH3:3])[CH:1]=[O:2]>>CN1CC(C)(C)[CH2:3][CH:1]1[OH:2]
broken C3–H4; formed C1–C3, O2–H4
barrier 357 kJ/mol, ΔE = +46 kJ/mol

CC(C)(C)C[N:1](C)[CH:2]=O>>CC(C)(C)C[NH:1]C.[O+]#[C-:2]
broken N1–C2, C2–H3; formed N1–H3
barrier 358 kJ/mol, ΔE = +73 kJ/mol

CC(C)(C)[CH2:1][N:2](C)[CH:3]=O>>CC(C)(C)[CH3:1].C[N:2]=[C:3]=O
broken C1–N2, C3–H4; formed C1–H4
barrier 379 kJ/mol, ΔE = +37 kJ/mol

CC(C)(C)C[N:2]([CH3:1])[CH:3]=O>>CC(C)(C)C[N:2]=[CH2:1].[H:4][H:5].[O+]#[C-:3]
broken C1–H4, N2–C3, C3–H5; formed H4–H5
barrier 391 kJ/mol, ΔE = +198 kJ/mol

CN(C=O)[CH2:1][C:2](C)(C)[CH3:3]>>CN(C=O)[CH3:1].C[C:2](C)=[CH2:3]
broken C1–C2, C3–H4; formed C1–H4
barrier 455 kJ/mol, ΔE = +100 kJ/mol

CC(C)(C)[CH2:1][N:2](C=O)[CH3:3]>>CC(C)(C)[CH3:1].O=C[N:2]=[CH2:3]
broken C1–N2, C3–H4; formed C1–H4
barrier 474 kJ/mol, ΔE = +121 kJ/mol

C[C:3](CP)([O:2]C=[CH2:1])[NH2:4]>>C([CH3:1])=[O:2].C[C:3](CP)=[NH:4]
broken O2–C3, N4–H5; formed C1–H5
barrier 132 kJ/mol, ΔE = +13 kJ/mol

C=C[O:1][C:2](C)(CP)[NH2:3]>>C=C[OH:1].C[C:2](CP)=[NH:3]
broken O1–C2, N3–H4; formed O1–H4
barrier 153 kJ/mol, ΔE = +52 kJ/mol

C[C:3](N)([O:2]C=[CH2:1])[CH2:4]P>>C([CH3:1])=[O:2].C/[C:3](N)=[CH:4]\P
broken O2–C3, C4–H5; formed C1–H5
barrier 154 kJ/mol, ΔE = +15 kJ/mol

N[C:3](CP)([O:2]C=[CH2:1])[CH3:4]>>C([CH3:1])=[O:2].N[C:3](CP)=[CH2:4]
broken O2–C3, C4–H5; formed C1–H5
barrier 162 kJ/mol, ΔE = +28 kJ/mol

CC(N)(CP)[O:3][CH:2]=[CH2:1]>>CC(N)(CP)[OH:3].[CH:1]#[CH:2]
broken C1–H4, C2–O3; formed O3–H4
barrier 333 kJ/mol, ΔE = +128 kJ/mol